Calculated reactions, lowest barriers found (electronic energies, gas phase; reactants and products apart; closed-shell steps only)

Start: CC(C)(C)c1ccco1.[SiH4]
  CC(C)(C)[C@@H]1C=C[C@@H]([SiH3])O1   Ea = 154 ± 3 kJ/mol, energy change -22 ± 3 kJ/mol
  CC(C)(C)C1([SiH3])C=CCO1   Ea = 160 ± 3 kJ/mol, energy change -13 ± 3 kJ/mol
  CC(C)(C)[C@@H]1OC=C[C@H]1[SiH3]   Ea = 270 ± 3 kJ/mol, energy change -42 ± 3 kJ/mol
  CC(C)(C)C1([SiH3])C=C[CH-][OH+]1   Ea = 376 ± 3 kJ/mol, energy change 289 ± 3 kJ/mol

Start: Cc1ccc(C=O)cc1.c1ccoc1
  Cc1ccc([C@@H]2O[C@H]3C=C[C@@H]2O3)cc1   Ea = 117 ± 2 kJ/mol, energy change 27 ± 2 kJ/mol
  CC1=C[C@@H]2C(C=O)=C[C@H]1[C@@H]1OC=C[C@@H]12   Ea = 163 ± 2 kJ/mol, energy change 47 ± 2 kJ/mol
  Cc1ccc(C(=O)C2C=CCO2)cc1   Ea = 208 ± 2 kJ/mol, energy change -21 ± 2 kJ/mol
  CC1=CC(c2ccoc2)C(C=O)=CC1   Ea = 267 ± 3 kJ/mol, energy change 31 ± 2 kJ/mol
  C[C@H]1C=C[C@](C=O)(c2ccoc2)C=C1   Ea = 289 ± 2 kJ/mol, energy change 66 ± 2 kJ/mol

Start: S=C=C=C(Cl)C1CN1
  C=[NH+]/C=C(/Cl)C#C[S-]   Ea = 146 ± 9 kJ/mol, energy change 3 ± 2 kJ/mol
  N=C/C=C(/Cl)C=C=S   Ea = 188 ± 9 kJ/mol, energy change -111 ± 2 kJ/mol
  ClC1=CCNSC#C1   Ea = 204 ± 9 kJ/mol, energy change 33 ± 2 kJ/mol
  SC1=C=C(Cl)C2CN12   Ea = 251 ± 2 kJ/mol, energy change 109 ± 2 kJ/mol
  C1=NC1.S=CC#CCl   Ea = 290 ± 3 kJ/mol, energy change 200 ± 2 kJ/mol
  SC#C[C@]1(Cl)[C@@H]2N[C@@H]21   Ea = 345 ± 3 kJ/mol, energy change 170 ± 2 kJ/mol

Start: Br.N#CC=O
  N#CC(O)Br   Ea = 110 ± 2 kJ/mol, energy change -55 ± 2 kJ/mol
  OC1N=C1Br   Ea = 138 ± 2 kJ/mol, energy change 81 ± 2 kJ/mol
  N=C(Br)C=O   Ea = 154 ± 2 kJ/mol, energy change -48 ± 2 kJ/mol
  OC=C=NBr   Ea = 168 ± 9 kJ/mol, energy change 123 ± 2 kJ/mol
  N=C=COBr   Ea = 239 ± 9 kJ/mol, energy change 194 ± 2 kJ/mol

Start: NO.OB(O)c1ccco1
  NO[B-](O)(O)C1=[O+]C=CC1   Ea = 188 ± 3 kJ/mol, energy change 121 ± 3 kJ/mol
  ON[C@@H]1C=C[C@@H](B(O)O)O1   Ea = 223 ± 3 kJ/mol, energy change 3 ± 3 kJ/mol
  ONC1CC=C(B(O)O)O1   Ea = 238 ± 3 kJ/mol, energy change -14 ± 3 kJ/mol
  NOC1CC=C(B(O)O)O1   Ea = 249 ± 3 kJ/mol, energy change -14 ± 3 kJ/mol
  ONC1(B(O)O)CC=CO1   Ea = 255 ± 3 kJ/mol, energy change -4 ± 3 kJ/mol

Start: C=CC=C.O=CC=O
  O=CC1CC=CCO1   Ea = 90 ± 1 kJ/mol, energy change -120 ± 1 kJ/mol
  C/C=C\CC(=O)C=O   Ea = 154 ± 1 kJ/mol, energy change -122 ± 1 kJ/mol
  C=C[C@@H]1C[C@H](C=O)O1   Ea = 193 ± 9 kJ/mol, energy change -33 ± 1 kJ/mol
  C=CC(C)C(=O)C=O   Ea = 198 ± 2 kJ/mol, energy change -119 ± 1 kJ/mol
  C=C=CCOCC=O   Ea = 203 ± 1 kJ/mol, energy change 26 ± 1 kJ/mol
  C=CCCOC=C=O   Ea = 208 ± 1 kJ/mol, energy change 11 ± 1 kJ/mol